Addition: 10 computed examples (gas phase, electronic energies; relative to separate molecules; closed-shell steps only)

(reaction energy, barrier; kcal/mol)
C=P.COC(=O)/C=C/[SiH3] → C=PC([SiH3])CC(=O)OC: -27.3 ± 0.6, 22.8 ± 0.6
CNC#CN=O.S=C(Cl)N1CO1 → CN(C#CN=O)C(S)(Cl)N1CO1: -12.5 ± 0.8, 27.4 ± 0.8
C#C/C=C/C(=O)OC.C1=CCC=C1 → C#CCC(C(=O)OC)C1C=CC=C1: -20.8 ± 0.5, 32.3 ± 0.6
CCO.COC(=O)/C=C\C=O → CCOC(O)(/C=C\C=O)OC: 2.3 ± 0.5, 44.8 ± 0.5
COC(=O)/C=C/SC.P → COC(=O)C(P)CSC: -21.6 ± 0.6, 46.4 ± 0.6
COC(=O)/C=C/[SiH3].[SiH4] → COC(=O)C([SiH3])C[SiH3]: -29.2 ± 0.6, 49.8 ± 0.6
CN.COC(=O)/C=C/SC → CNC(CSC)C(=O)OC: -14.3 ± 0.7, 51.1 ± 0.7
CC(=O)O.COC(=O)/C=C/C(F)F → CO/C(O)=C/C(CC(=O)O)C(F)F: 0.4 ± 0.9, 52.4 ± 0.9
COC(=O)/C=C/c1ccncc1.P → COC(/C=C/c1ccncc1)OP: 3.7 ± 0.9, 72.7 ± 0.9
C#C/C=C/C(=O)OC.C#N → C#CCC(C#N)C(=O)OC: -22.2 ± 0.7, 81.1 ± 0.7